Computed barriers and reaction energies (gas phase, no zero-point energy; reactants and products apart; closed-shell steps only)

reactant: N#Cc1cn[n:2][nH:1]1
product: N#Cc1cn[nH:2][n:1]1
bonds: broken N1–H3; formed N2–H3
barrier: 213 ± 2 kJ/mol
reaction energy: -20 ± 2 kJ/mol

reactant: N#C[c:1]1cnn[nH:2]1
product: N#C[CH:1]1C=NN=[N:2]1
bonds: broken N2–H3; formed C1–H3
barrier: 253 ± 2 kJ/mol
reaction energy: 123 ± 2 kJ/mol

reactant: C(c1cnn[nH:1]1)#[N:2]
product: C(=C1C=NN=[N:1]1)=[NH:2]
bonds: broken N1–H3; formed N2–H3
barrier: 348 ± 2 kJ/mol
reaction energy: 154 ± 2 kJ/mol

---

reactant: c1n[n:2][nH:1]c1C1CO1
product: c1n[nH:2][n:1]c1C1CO1
bonds: broken N1–H3; formed N2–H3
barrier: 210 ± 2 kJ/mol
reaction energy: -16 ± 2 kJ/mol

reactant: c1nn[nH]c1[CH:1]1[CH2:2][O:3]1
product: c1nn[nH]c1[CH2:1][CH:2]=[O:3]
bonds: broken C1–O3, C2–H4; formed C1–H4
barrier: 222 ± 9 kJ/mol
reaction energy: -97 ± 2 kJ/mol

reactant: c1nn[nH:2][c:1]1C1CO1
product: C1=NN=[N:2][C@@H:1]1[C@@H]1CO1
bonds: broken N2–H3; formed C1–H3
barrier: 241 ± 2 kJ/mol
reaction energy: 109 ± 2 kJ/mol

reactant: c1nn[nH]c1[CH:1]1[CH2:2][O:3]1
product: c1nn[nH]c1[C:1]([CH3:2])=[O:3]
bonds: broken C1–H4, C2–O3; formed C2–H4
barrier: 266 ± 9 kJ/mol
reaction energy: -131 ± 2 kJ/mol

reactant: n1n[cH:1]c([CH:2]2[CH2:3][O:4]2)[nH]1
product: N1=N[CH2:1]/C(=[CH:2]\[CH:3]=[O:4])N1
bonds: broken C2–O4, C3–H5; formed C1–H5
barrier: 361 ± 9 kJ/mol
reaction energy: -23 ± 2 kJ/mol

---

reactant: C=C(CO[CH3:3])[CH:1]=C1C=CC(=[NH2+])[CH:2]=C1
product: C=C1CO[CH2:3][CH:1]1C1=C[CH2:2]C(=[NH2+])C=C1
bonds: broken C3–H4; formed C1–C3, C2–H4
barrier: 360 ± 9 kJ/mol
reaction energy: 13 ± 4 kJ/mol

---

reactant: CCSCC/[N:2]=C/[CH3:1]
product: CCSCC[NH:2]C=[CH2:1]
bonds: broken C1–H3; formed N2–H3
barrier: 288 ± 2 kJ/mol
reaction energy: 16 ± 2 kJ/mol

---

reactant: CO[N:2]1O[P:3]1[C:4](CCl)=[O:5].SSSC(Cl)[OH:1]
product: CO[N:2]1O[P:3]([O:1][C@H](Cl)SSS)[C@@:4]1(CCl)[OH:5]
bonds: broken O1–H6, N2–P3; formed O1–P3, H6–O5, N2–C4
barrier: 69 ± 4 kJ/mol
reaction energy: -125 ± 4 kJ/mol

reactant: CON1OP1[C:2](CCl)=[O:3].SSSC(Cl)[OH:1]
product: CON1OP1[C@:2](CCl)([O:1][C@H](Cl)SSS)[OH:3]
bonds: broken O1–H4; formed O1–C2, H4–O3
barrier: 166 ± 4 kJ/mol
reaction energy: -51 ± 4 kJ/mol

reactant: CON1O[P:2]1[C:3](=O)CCl.SSSC(Cl)[OH:1]
product: CON1O[P:2]1[O:1]C(Cl)SSS.O=[CH:3]CCl
bonds: broken O1–H4, P2–C3; formed O1–P2, H4–C3
barrier: 219 ± 5 kJ/mol
reaction energy: -57 ± 4 kJ/mol

---

reactant: COc1ccc(-c2cn[n:2][nH:1]2)cc1
product: COc1ccc(-c2cn[nH:2][n:1]2)cc1
bonds: broken N1–H3; formed N2–H3
barrier: 203 ± 4 kJ/mol
reaction energy: -19 ± 4 kJ/mol